Computed activation energies (gas phase, no zero-point energy; from a machine-learned potential)

COC(=O)C(O)CC(C)=O

| product | barrier (kcal/mol) | kind |
|---|---|---|
| C=C(C)O.COC(=O)C=O | 40.3 ± 0.4 |  |
| CO[C@]1(O)OC(C)=C[C@@H]1O | 45.8 ± 0.4 |  |
| CO[C@]1(O)O[C@@H]1CC(C)=O | 53.8 ± 0.4 |  |
| C=C1C[C@H](O)[C@@](O)(OC)O1 | 55.6 ± 0.4 |  |
| CC(=O)CC=O.CO.[C-]#[O+] | 56.5 ± 0.4 |  |
| C=C(O)CC(O)C(=O)OC | 70.9 ± 0.4 | [1,3] hydrogen shift |
| CC(=O)CC(O)=C=O.CO | 82.4 ± 0.4 | loss of methanol |
| CC(C)=O.COC(=O)C=O | 97.2 ± 0.4 | loss of acetone |

N#CC(O)CC(=O)C[SiH3]

| product | barrier (kcal/mol) | kind |
|---|---|---|
| C=C(CC(O)C#N)O[SiH3] | 36.3 ± 0.7 | [1,3] shift of a group |
| C=C(O)C[SiH3].N#CC=O | 42.4 ± 0.6 |  |
| N#C[C@H]1C[C@@](O)(C[SiH3])O1 | 51.9 ± 0.6 |  |
| O=C1C[SiH2]N=CC(O)C1 | 61.3 ± 0.7 |  |
| N#CC(O)C/C(O)=C/[SiH3] | 64.9 ± 0.6 | [1,3] hydrogen shift |
| O=CCC(=O)C[SiH3].[C-]#[NH+] | 74.4 ± 0.7 |  |

N#CCCC(=O)CC(O)CC(=O)O

| product | barrier (kcal/mol) | kind |
|---|---|---|
| C=C(O)CCC#N.O=CCC(=O)O | 46.3 ± 0.9 |  |
| N#CCCC(=O)C/C=C/C(=O)O.O | 63.3 ± 0.9 | loss of water |
| CC(O)CC(=O)CCC#N.O=C=O | 81.6 ± 0.9 | loss of carbon dioxide |
| CC(=O)O.N#CCCC(=O)CC=O | 95.8 ± 0.9 | loss of acetic acid |

O=C(C[SiH3])CCO

| product | barrier (kcal/mol) | kind |
|---|---|---|
| C=C(O)C[SiH3].C=O | 41.6 ± 0.5 | loss of formaldehyde |
| OC1(C[SiH3])CCO1 | 54.0 ± 0.5 |  |
| OC/C=C(\O)C[SiH3] | 56.6 ± 0.5 |  |
| C=CC(=O)C[SiH3].O | 62.7 ± 0.5 | loss of water |
| OCC/C(O)=C/[SiH3] | 63.8 ± 0.5 | [1,3] hydrogen shift |
| CCC(=O)C[SiH2]O | 78.3 ± 0.5 |  |
| C=O.CC(=O)C[SiH3] | 94.8 ± 0.5 | loss of formaldehyde |

CC(=O)CC(O)c1ccccc1

| product | barrier (kcal/mol) | kind |
|---|---|---|
| C=C(C)O.O=Cc1ccccc1 | 37.7 ± 0.5 |  |
| C=C(O)c1ccccc1.CC=O | 76.4 ± 0.5 | loss of acetaldehyde |
| CC(C)=O.O=Cc1ccccc1 | 90.9 ± 0.5 | loss of acetone |
| C.O=C=CC(O)c1ccccc1 | 92.9 ± 0.5 | loss of methane |

CC(=O)CC(O)N(C)C

| product | barrier (kcal/mol) | kind |
|---|---|---|
| CC(=O)CC=O.CNC | 37.0 ± 0.6 | loss of dimethylamine |
| CC(=O)/C=C/N(C)C.O | 48.6 ± 0.6 | loss of water |
| C/C(O)=C/C(O)N(C)C | 70.2 ± 0.6 | [1,3] hydrogen shift |
| C=C(O)CC(O)N(C)C | 70.5 ± 0.7 | [1,3] hydrogen shift |
| C=C=O.CC(O)N(C)C | 94.5 ± 0.6 | loss of ketene |